Isomers by computed energy, kcal/mol (gas phase, electronic energies; best shapes found; machine-learned potential)

C=CC1=C(C)C(O)=CC1  0.0
C/C=C1/C=CC(O)=C1C  0.4 ± 0.4
C=C1C(O)=CC/C1=C/C  4.4 ± 0.4
C=C/C(=C\C)CC=C=O  20.0 ± 0.4
C=C1C(=O)[C@@H]2C[C@]12CC  24.6 ± 0.4
C=C[C@@]12C[C@@H]1[C@H](O)C2=C  41.9 ± 0.4

NC(=O)[C@@H]1CC[C@@H](B(O)O)C1=O  0.0
NC(=O)C1CCC(B(O)O)=C1O  6.1 ± 0.8
N=C(O)[C@@H]1CC[C@@H](B(O)O)C1=O  14.8 ± 0.8

C=N[C@@]12BC[C@@H](CC1)C2  0.0
C=CC1CN=C(BC)C1  3.4 ± 0.6
CBCN=C1CC=CC1  3.5 ± 0.6
C=NC1(BC)CC=CC1  12.0 ± 0.6
C=[BH-]C1([NH+]=C)CC=CC1  46.9 ± 0.6

CP1[C@]2(C)N=CC[C@]12C=N  0.0
C=C1N=CCC1(C=N)PC  3.0 ± 0.7
C=C1N=CC[C@@]12[C@@H](N)P2C  7.4 ± 0.7

C=C(C)C1CCCC1=O  0.0
C=C(C)C1=C(O)CCC1  6.0 ± 0.4
C=C1CO[C@@H]2CCC[C@H]12  7.0 ± 0.4
CC1=C2CCCC2OC1  9.6 ± 0.4
C=C(C)C1CCC=C1O  10.8 ± 0.4
C=CC(C(=C)C)C(C)=O  17.3 ± 0.4
C=C1C[C@@]2(O)CCC[C@@H]12  17.3 ± 0.4
C=C(C)C(=C=O)CCC  17.5 ± 0.4
C=C(C)/C=C/CCC=O  18.0 ± 0.4
C=C(C)CCCC=C=O  22.4 ± 0.4

CC(=O)OC1(C)CCC1  0.0
C=CC(C)(C)C(=O)OC  3.6 ± 0.4
COC(=O)C1(C)CCC1  6.1 ± 0.4